Computed reactant, transition state and product (gas phase, no zero-point energy; ±0.6 kcal/mol)

CCN1CC(=O)N1CC → C=NCC.CCN=C=O (retro-[2+2] cycloaddition)

Start (Å)
C -0.43 1.68 -1.66
C -1.03 1.54 -0.27
N -0.86 0.19 0.25
C -1.24 0.09 1.69
C 0.19 -0.36 1.95
O 0.81 -0.86 2.84
N 0.53 -0.05 0.64
C 1.44 -0.86 -0.16
C 0.80 -2.14 -0.67
H -0.84 0.93 -2.33
H -0.66 2.66 -2.07
H 0.65 1.57 -1.63
H -0.57 2.27 0.41
H -2.10 1.72 -0.30
H -1.51 1.04 2.14
H -1.99 -0.67 1.89
H 2.27 -1.08 0.51
H 1.82 -0.26 -0.98
H 1.53 -2.72 -1.24
H -0.05 -1.91 -1.32
H 0.44 -2.75 0.16

Saddle point (Å), 45.6 kcal/mol above the start
C -1.21 1.18 -1.80
C -1.60 1.39 -0.35
N -1.67 0.16 0.39
C -1.39 0.25 1.73
C 0.06 -0.53 1.49
O 0.30 -1.51 2.16
N 0.66 0.11 0.49
C 1.95 -0.46 0.10
C 1.81 -1.84 -0.54
H -1.83 0.42 -2.26
H -1.32 2.11 -2.36
H -0.17 0.86 -1.85
H -0.96 2.13 0.14
H -2.63 1.76 -0.30
H -1.22 1.24 2.15
H -1.94 -0.43 2.35
H 2.60 -0.52 0.97
H 2.41 0.24 -0.60
H 2.78 -2.19 -0.88
H 1.14 -1.79 -1.39
H 1.42 -2.56 0.18

Product (Å), -12.5 kcal/mol from the start
C -1.19 0.96 -1.55
C -1.98 1.42 -0.33
N -2.52 0.27 0.37
C -2.22 0.14 1.59
C 0.94 -0.73 1.88
O 0.40 -1.27 2.78
N 1.41 -0.05 1.02
C 2.28 -0.28 -0.12
C 2.04 -1.62 -0.77
H -1.82 0.35 -2.20
H -0.83 1.82 -2.12
H -0.33 0.36 -1.24
H -1.34 2.03 0.32
H -2.82 2.03 -0.66
H -1.57 0.85 2.12
H -2.60 -0.70 2.15
H 3.31 -0.19 0.22
H 2.10 0.53 -0.83
H 2.70 -1.75 -1.63
H 1.01 -1.71 -1.11
H 2.24 -2.43 -0.07

Bond lengths, start to saddle to product (Å; atoms in order): N3-N7 1.47, 2.33, 4.00; C4-C5 1.52, 1.66, 3.28